Easiest reactions found, calculated (electronic energies, gas phase; products apart)

**O=NOC1CCCO1**

| product | barrier (kcal/mol) | reaction energy (kcal/mol) |
|---|---|---|
| O=CCCCON=O | 34 ± 1 | 5 ± 1 |
| N=O.O=C1CCCO1 | 36 ± 1 | -4 ± 1 |
| C1=COCC1.O=NO | 45 ± 1 | 22 ± 1 |
| N=O.O=CCCC=O | 53 ± 1 | 17 ± 2 |
| C=CCC(O)ON=O | 85 ± 1 | 10 ± 1 |